Computed reactant, transition state and product (electronic energies, gas phase; machine-learned potential, ±0.6 kcal/mol)

S=C[C@@H]1C[C@H]2C[C@@H]1N2 → S/C=C\CC1CC=N1

Reactant (Å):
S 0.236 0.316 -3.012
C -0.446 -0.711 -1.962
C -0.671 -0.490 -0.507
C -0.761 0.968 0.001
C 0.428 0.947 0.975
C 0.234 -0.392 1.714
C 0.602 -0.913 0.312
N 1.510 0.251 0.216
H -0.717 -1.705 -2.315
H -1.522 -1.097 -0.194
H -1.711 1.174 0.492
H -0.612 1.684 -0.805
H 0.687 1.868 1.488
H -0.755 -0.627 2.105
H 1.021 -0.583 2.435
H 1.007 -1.904 0.125
H 1.625 0.599 -0.734

Transition state (Å), 20.1 kcal/mol above it:
S 0.530 0.300 -2.703
C -0.628 -0.629 -1.860
C -1.161 -0.314 -0.639
C -0.864 0.983 0.041
C 0.429 0.862 0.872
C 0.387 -0.461 1.691
C 1.076 -0.984 0.467
N 1.464 0.197 0.039
H -0.936 -1.568 -2.309
H -1.898 -0.978 -0.206
H -1.668 1.268 0.721
H -0.727 1.770 -0.701
H 0.743 1.785 1.351
H -0.581 -0.867 1.963
H 1.055 -0.435 2.550
H 1.351 -1.946 0.062
H 1.583 0.403 -1.006

Product (Å), at 5.1 kcal/mol:
S 0.266 0.200 -2.946
C -0.982 -0.509 -1.932
C -1.327 -0.140 -0.693
C -0.743 1.011 0.070
C 0.466 0.672 0.926
C 0.447 -0.642 1.757
C 1.591 -0.961 0.841
N 1.618 0.121 0.143
H -1.512 -1.317 -2.417
H -2.113 -0.710 -0.215
H -1.512 1.431 0.721
H -0.445 1.796 -0.631
H 0.779 1.549 1.492
H -0.437 -1.263 1.634
H 0.688 -0.547 2.814
H 2.252 -1.814 0.726
H 1.121 0.509 -1.956

Changing bonds at start, saddle and product (Å; atoms numbered as listed): C3–C7 1.57, 2.58, 3.40; N8–H17 1.02, 1.07, 2.19; S1–H17 2.68, 2.00, 1.34